C/C=C/C#N with 7 partners: lowest computed barriers found (electronic energies, gas phase; relative to separate molecules; closed-shell steps only; ±2 kJ/mol)

| partner | products | barrier (kJ/mol) | reaction energy (kJ/mol) |
|---|---|---|---|
| phosphaethene | CC1C=C=NCP1 | 89 | 32 |
| pyridine | C[C@H]1[C@H]2C=C[C@H](N=C2)[C@@H]1C#N | 133 | -9 |
| vinyl alcohol | CCC(C#N)CC=O | 133 | -120 |
| imidazole | C/C=C/C1=N[C@H]2C=N[C@@H]1N2 | 167 | 87 |
| methyl vinyl ether | C=CC(C#N)CCOC | 171 | -72 |
| hydrazine | CC(C=C=N)NN | 181 | 31 |
| phosphine | CC(P)CC#N | 193 | -95 |